Hydrogen shift, calculated barrier and reaction energy (gas phase, electronic energies; closed-shell steps only; from a machine-learned potential)

barrier, reaction energy in kJ/mol
CS(=O)C1C=CC=CC1=O | CS(=O)c1ccccc1O | 159 ± 3 | -100 ± 3
CCSC1(C)C=C(Cl)OPC1 | CCSC1(C)C[P-][O+]=C(Cl)C1 | 170 ± 3 | 120 ± 9
C[C@H]1CNC(=O)C2=N[C@H]21 | C[C@H]1C=[NH+]C([O-])=C2N[C@H]21 | 197 ± 3 | 186 ± 9
C#CC1C=CC=CC1=O | C#Cc1ccccc1O | 221 ± 2 | -119 ± 2
CC#CC1C=CC=CC1=O | CC#Cc1ccccc1O | 222 ± 2 | -120 ± 2
O=C1C=CC=CC1CF | Oc1ccccc1CF | 227 ± 3 | -87 ± 3
CC1C=CC=CC1=O | Cc1ccccc1O | 238 ± 1 | -86 ± 1
COCC1C=CC=CC1=O | COCc1ccccc1O | 243 ± 2 | -96 ± 2
CC1NCCC[SiH2]1 | CC1[NH2+]CCC[SiH-]1 | 243 ± 2 | 198 ± 2
CN1CNCC(Cl)S1 | C[NH+]1CNC[C-](Cl)S1 | 263 ± 2 | 247 ± 2